Lowest calculated barriers found (gas phase, no zero-point energy; products apart; closed-shell steps only; machine-learned potential)

{
 "reactant": "CS/N=C(\\[O-])C(N)=[NH2+]",
 "reactions_kcal_mol": [
  {
   "product": "CS/N=C(\\O)C(=N)N",
   "reaction_energy": -6.8,
   "barrier": 5.7,
   "error": 0.6,
   "type": "[1,4] hydrogen shift"
  }
 ]
}

{
 "reactant": "C=C=C(F)P(N)C=C",
 "reactions_kcal_mol": [
  {
   "product": "N/P=C\\CCC#CF",
   "reaction_energy": 13.6,
   "barrier": 33.9,
   "error": 0.6,
   "type": "[3,3] sigmatropic shift"
  },
  {
   "product": "C#C/C(F)=P/C=C.N",
   "reaction_energy": 27.4,
   "barrier": 56.1,
   "error": 0.6,
   "type": "loss of ammonia"
  },
  {
   "product": "C#C/C(F)=P/N.C=C",
   "reaction_energy": 25.4,
   "barrier": 65.8,
   "error": 0.6,
   "type": "loss of ethylene"
  },
  {
   "product": "C=C=C(F)P1NC1C",
   "reaction_energy": 9.9,
   "barrier": 81.1,
   "error": 0.6
  }
 ]
}

{
 "reactant": "COC(CN)/N=C\\C(N)=O",
 "reactions_kcal_mol": [
  {
   "product": "COC(CN)/N=C\\C(=N)O",
   "reaction_energy": 15.3,
   "barrier": 51.9,
   "error": 0.7,
   "type": "[1,3] hydrogen shift"
  },
  {
   "product": "C=N.CO/C=N/CC(N)=O",
   "reaction_energy": 11.2,
   "barrier": 56.6,
   "error": 0.7
  },
  {
   "product": "COC(CN)N=C=C(N)O",
   "reaction_energy": 39.4,
   "barrier": 70.2,
   "error": 0.8,
   "type": "[1,3] hydrogen shift"
  },
  {
   "product": "C=NC(CNC(N)=O)OC",
   "reaction_energy": -8.5,
   "barrier": 78.8,
   "error": 0.7
  }
 ]
}

{
 "reactant": "O=C1CC2N(C1)C2(O)O",
 "reactions_kcal_mol": [
  {
   "product": "O=C1CNC(C(=O)O)C1",
   "reaction_energy": -31.5,
   "barrier": 35.6,
   "error": 0.7
  },
  {
   "product": "O.O=C1CC2C(=O)N2C1",
   "reaction_energy": 16.2,
   "barrier": 47.0,
   "error": 0.7,
   "type": "loss of water"
  },
  {
   "product": "O=C1CCN(C(=O)O)C1",
   "reaction_energy": -41.1,
   "barrier": 48.6,
   "error": 0.6
  },
  {
   "product": "O=C1C[C-]2[NH+](C1)C2(O)O",
   "reaction_energy": 43.0,
   "barrier": 59.3,
   "error": 0.6,
   "type": "[1,2] hydrogen shift"
  },
  {
   "product": "C[C@@H]1N2CC(=O)O[C@]12O",
   "reaction_energy": -6.0,
   "barrier": 77.9,
   "error": 0.6
  },
  {
   "product": "OC1=CN2C(C1)C2(O)O",
   "reaction_energy": 13.7,
   "barrier": 78.2,
   "error": 0.7,
   "type": "[1,3] hydrogen shift"
  },
  {
   "product": "C=NC(O)(O)/C=C\\C=O",
   "reaction_energy": 9.1,
   "barrier": 78.3,
   "error": 0.6
  }
 ]
}

{
 "reactant": "C=C(/C=C\\Cl)CC",
 "reactions_kcal_mol": [
  {
   "product": "CCC1=CC(Cl)C1",
   "reaction_energy": 4.8,
   "barrier": 51.5,
   "error": 0.5,
   "type": "ring closure (ring of 4)"
  }
 ]
}

{
 "reactant": "CCCOC([SiH3])CC",
 "reactions_kcal_mol": [
  {
   "product": "CCCO[SiH2]CCC",
   "reaction_energy": -43.4,
   "barrier": 55.9,
   "error": 0.6
  },
  {
   "product": "C/C=C\\[SiH3].CCCO",
   "reaction_energy": 11.8,
   "barrier": 66.7,
   "error": 0.6
  },
  {
   "product": "C=CC.CCC(O)[SiH3]",
   "reaction_energy": 16.0,
   "barrier": 72.0,
   "error": 0.6,
   "type": "loss of propene"
  },
  {
   "product": "CCC=O.CCC[SiH3]",
   "reaction_energy": -0.6,
   "barrier": 81.7,
   "error": 2.1
  }
 ]
}